Computed reactions, easiest found (gas phase, no zero-point energy; relative to separate molecules; products apart, ions in contact)

reactant: C=CC1=C(OS)OCC1
product: O=C1OCC/C1=C/CS
barrier: 19 ± 2 kcal/mol
reaction energy: -43 ± 1 kcal/mol

reactant: C=CC1=C(OS)OCC1
product: C=CC1CC[O+]=C1O[S-]
barrier: 32 ± 1 kcal/mol
reaction energy: +9 ± 1 kcal/mol

* * *

reactant: CCP(C)C(=C=S)NSO
product: CCP(C)/C(C=S)=[NH+]/S[O-]
barrier: 34 ± 1 kcal/mol
reaction energy: -9 ± 1 kcal/mol

reactant: CCP(C)C(=C=S)NSO
product: CCP(C)C(=N)C#[S+].O[S-]
barrier: 47 ± 2 kcal/mol
reaction energy: +39 ± 2 kcal/mol

reactant: CCP(C)C(=C=S)NSO
product: C/C=P\C.OSNC#CS
barrier: 54 ± 1 kcal/mol
reaction energy: +47 ± 1 kcal/mol

reactant: CCP(C)C(=C=S)NSO
product: CCP(C)/C(C=S)=N\SO
barrier: 54 ± 1 kcal/mol
reaction energy: -4 ± 1 kcal/mol

reactant: CCP(C)C(=C=S)NSO
product: CCP(C)C(=C=S)N=S.O
barrier: 55 ± 1 kcal/mol
reaction energy: +19 ± 2 kcal/mol

reactant: CCP(C)C(=C=S)NSO
product: CCC(=S)/C(NSO)=P\C
barrier: 67 ± 2 kcal/mol
reaction energy: -2 ± 1 kcal/mol

* * *

reactant: C=N/C(C)=C\P.POCCCS
product: C/N=C(/C)C(P)SCCCOP
barrier: 40 ± 1 kcal/mol
reaction energy: -22 ± 1 kcal/mol

reactant: C=N/C(C)=C\P.POCCCS
product: C=N[C@@H](C)[C@@H](P)SCCCOP
barrier: 53 ± 2 kcal/mol
reaction energy: -18 ± 1 kcal/mol

reactant: C=N/C(C)=C\P.POCCCS
product: C[N-]/C(C)=C\P.POCCC=[SH+]
barrier: 53 ± 2 kcal/mol
reaction energy: +48 ± 2 kcal/mol